Reactions found by calculation (electronic energies, gas phase; relative to separate molecules; closed-shell steps only)

reactant: CO/C=C\[CH:4]=[CH2:3].ClCC[c:1]1cc[cH:2]s1
product: CO/C=C\[C@@H:4]1[C@@H:2]2C=C[C@@:1](CCCl)(S2)[CH2:3]1
bonds: formed C1-C3, C2-C4
barrier: 33 ± 2 kcal/mol
reaction energy: -3 ± 1 kcal/mol

reactant: CO/[CH:4]=C\C=[CH2:3].ClCCc1c[cH:1][cH:2]s1
product: CO[C@@H:4]1C=C[CH2:3][C@H:1]2C=C(CCCl)S[C@H:2]21
bonds: formed C1-C3, C2-C4
barrier: 34 ± 1 kcal/mol
reaction energy: -20 ± 1 kcal/mol

reactant: CC(Cl)[CH2:1]F.CO/[CH:3]=C/C=[CH2:2]
product: CO[CH2:3]/C=C\[CH2:2][C@H:1](F)[C@H](C)Cl
bonds: broken C1-H4; formed C1-C2, H4-C3
barrier: 61 ± 2 kcal/mol
reaction energy: -17 ± 1 kcal/mol